Isomers, calculated energies in kcal/mol (electronic energies, gas phase; best shapes found; from a machine-learned potential)

isomer,energy
C=CC(C)OS(C)(=O)=O,0.0
C/C=C/COS(C)(=O)=O,0.6 ± 0.6
C=S1(=O)O[C@H](C)[C@@H](C)O1,33.4 ± 0.6
C=S1(=O)OCCC(C)O1,35.7 ± 0.7
C=CC1(C)OS1(C)(=O)O,52.9 ± 0.7

---

isomer,energy
O=C1CCC1=C=S,0.0
O=C=CCC=C=S,7.2 ± 0.5
OC1=CCC1=C=S,19.1 ± 0.5
C=C([O-])C(=C)C#[S+],43.8 ± 2.1

---

isomer,energy
C=CN(CC)C(C)=N,0.0
C=CN(CC)C(=C)N,8.7 ± 0.6
C=C([NH-])/[N+](=C/C)CC,41.3 ± 0.6
C=C[NH+](CC)C(=C)[NH-],51.9 ± 0.6
[CH-]=C([NH3+])N(C=C)CC,82.7 ± 0.6

---

isomer,energy
C=N/P=C(\CC)OC,0.0
C=NP/C(=C\C)OC,6.8 ± 0.6
C/C=C(OC)\P=N\C,9.0 ± 0.6
C=CC1(OC)CNP1,11.5 ± 0.6
C=[NH+][P-]/C(=C\C)OC,18.4 ± 0.6
C=CC1(OC)PN1C,18.6 ± 0.6
CO[C@]12PN1C[C@H]2C,19.0 ± 0.6

---

isomer,energy
NS[SiH]1COCC1=S,0.0
C=C(S)[SiH](C=O)SN,1.1 ± 0.6
S=CCOC[SiH]1NS1,15.6 ± 0.6
N[S+]1[Si-]2COCC21S,21.1 ± 0.6

---

isomer,energy
CCB1O[C@H](F)[C@@]1(C)Cl,0.0
CCBO/C(F)=C(\C)Cl,14.8 ± 0.6
CCBC(C)(Cl)C(=O)F,19.9 ± 0.6

---

isomer,energy
C=C1C=C(C)CS1,0.0
C=C1C=C(C)SC1,1.3 ± 0.5
C=C1CS[C@H]2C[C@@H]12,19.5 ± 0.5
CC(=S)C=C1CC1,35.6 ± 0.5
C=C1[CH-][S+]=C(C)C1,37.9 ± 0.5

---

isomer,energy
C=CB(C)CO,0.0
CB1COC1C,13.4 ± 0.4
C=COCBC,14.4 ± 0.4
C=BC(C)OC,35.5 ± 0.4

---

isomer,energy
CC(C)(Cl)/C=C/Cl,0.0
CC(/C=C/Cl)CCl,2.9 ± 0.5
CC1(C)[C@H](Cl)[C@H]1Cl,9.1 ± 0.5

---

isomer,energy
C/C=N/[C@@H](C)[C@@H](C)ON,0.0
C/C=N/CCC(C)ON,1.2 ± 0.6
CCN1C[C@H]1[C@@H](C)ON,18.2 ± 0.6